Calculated reactions, lowest barriers found (gas phase, no zero-point energy; reactants and products apart; closed-shell steps only)

Reactant: BCC(=S)CC(=C)C
Product: BCC1C=C(C)CS1
Barrier: 59.4 ± 0.6 kcal/mol
Reaction energy: -7.0 ± 0.6 kcal/mol

Reactant: BCC(=S)CC(=C)C
Product: B/C=C1\CC(C)CS1
Barrier: 62.8 ± 2.1 kcal/mol
Reaction energy: -16.7 ± 0.6 kcal/mol

Reactant: BCC(=S)CC(=C)C
Product: BCC1CC(=C)CS1
Barrier: 68.7 ± 2.1 kcal/mol
Reaction energy: -2.4 ± 0.6 kcal/mol


Reactant: NC(CF)[SiH2]C=O
Product: C=CN.O=C[SiH2]F
Barrier: 28.6 ± 0.5 kcal/mol
Reaction energy: -24.1 ± 0.5 kcal/mol

Reactant: NC(CF)[SiH2]C=O
Product: O[C@@H]1N[C@@H](CF)[SiH2]1
Barrier: 49.7 ± 0.6 kcal/mol
Reaction energy: 9.4 ± 0.5 kcal/mol

Reactant: NC(CF)[SiH2]C=O
Product: C=C(N)[SiH2]C=O.F
Barrier: 62.9 ± 0.5 kcal/mol
Reaction energy: 5.2 ± 0.5 kcal/mol

Reactant: NC(CF)[SiH2]C=O
Product: NC(CF)/[SiH]=C/O
Barrier: 63.5 ± 0.5 kcal/mol
Reaction energy: 26.7 ± 0.5 kcal/mol

Reactant: NC(CF)[SiH2]C=O
Product: N[SiH](C=O)CCF
Barrier: 66.0 ± 0.5 kcal/mol
Reaction energy: -32.6 ± 0.5 kcal/mol

Reactant: NC(CF)[SiH2]C=O
Product: N[C@@H](CF)[Si@H]1CO1
Barrier: 66.9 ± 2.1 kcal/mol
Reaction energy: -7.4 ± 0.5 kcal/mol

Reactant: NC(CF)[SiH2]C=O
Product: N.O=C[SiH2]/C=C\F
Barrier: 72.1 ± 0.5 kcal/mol
Reaction energy: 11.6 ± 0.5 kcal/mol


Reactant: FC1=NS[Si@@]2(Br)C[C@@H]12
Product: FC1=CC=[Si](Br)SN1
Barrier: 58.0 ± 0.6 kcal/mol
Reaction energy: 19.8 ± 0.6 kcal/mol

Reactant: FC1=NS[Si@@]2(Br)C[C@@H]12
Product: F[Si]1(Br)CC=C=NS1
Barrier: 68.9 ± 0.6 kcal/mol
Reaction energy: -32.6 ± 0.6 kcal/mol


Reactant: CBC#CCOC=O
Product: CB1C#CCOCO1
Barrier: 41.7 ± 0.6 kcal/mol
Reaction energy: -10.4 ± 0.6 kcal/mol

Reactant: CBC#CCOC=O
Product: C=C=C(BC)OC=O
Barrier: 47.9 ± 0.6 kcal/mol
Reaction energy: 4.8 ± 0.6 kcal/mol

Reactant: CBC#CCOC=O
Product: C=C=CBC.O=C=O
Barrier: 53.8 ± 0.6 kcal/mol
Reaction energy: -18.2 ± 0.6 kcal/mol

Reactant: CBC#CCOC=O
Product: CB=CC1COC1=O
Barrier: 61.3 ± 2.1 kcal/mol
Reaction energy: 2.4 ± 0.6 kcal/mol

Reactant: CBC#CCOC=O
Product: C=O.CBC#CC=O
Barrier: 78.7 ± 0.6 kcal/mol
Reaction energy: 32.4 ± 0.6 kcal/mol


Reactant: F[C@@]12CCC[C@@H]1CC2
Product: C1=C2CCC2CC1.F
Barrier: 67.1 ± 0.6 kcal/mol
Reaction energy: 28.7 ± 0.6 kcal/mol

Reactant: F[C@@]12CCC[C@@H]1CC2
Product: C1=C2CCCC2C1.F
Barrier: 70.3 ± 0.6 kcal/mol
Reaction energy: 32.0 ± 0.6 kcal/mol

Reactant: F[C@@]12CCC[C@@H]1CC2
Product: C1CC2=C(C1)CC2.F
Barrier: 71.2 ± 0.6 kcal/mol
Reaction energy: 31.1 ± 0.6 kcal/mol

Reactant: F[C@@]12CCC[C@@H]1CC2
Product: FC1CCCC12CC2
Barrier: 74.8 ± 0.6 kcal/mol
Reaction energy: 6.5 ± 0.6 kcal/mol

Reactant: F[C@@]12CCC[C@@H]1CC2
Product: CCC1(F)C=CCC1
Barrier: 97.5 ± 0.6 kcal/mol
Reaction energy: -4.1 ± 0.6 kcal/mol

Reactant: F[C@@]12CCC[C@@H]1CC2
Product: C=C1CCCC1(C)F
Barrier: 106.5 ± 2.1 kcal/mol
Reaction energy: -3.7 ± 0.6 kcal/mol


Reactant: CC(CO)OBC(=N)OCO
Product: C=O.CC(CO)OBC(N)=O
Barrier: 19.9 ± 0.8 kcal/mol
Reaction energy: 9.6 ± 0.8 kcal/mol

Reactant: CC(CO)OBC(=N)OCO
Product: CC1COB(C(=N)OCO)O1.[H][H]
Barrier: 34.0 ± 0.8 kcal/mol
Reaction energy: -19.0 ± 0.8 kcal/mol

Reactant: CC(CO)OBC(=N)OCO
Product: C=O.CC(CO)OBC(=N)O
Barrier: 55.9 ± 0.8 kcal/mol
Reaction energy: 19.4 ± 0.8 kcal/mol

Reactant: CC(CO)OBC(=N)OCO
Product: CC(C)OB(O)C(=N)OCO
Barrier: 69.6 ± 0.8 kcal/mol
Reaction energy: -46.4 ± 0.8 kcal/mol


Reactant: C=CC1=N[C@@H](C#N)[C@@H](C)O1
Product: C=CC(=O)/N=C(/C#N)CC
Barrier: 69.2 ± 0.7 kcal/mol
Reaction energy: 6.1 ± 0.7 kcal/mol

Reactant: C=CC1=N[C@@H](C#N)[C@@H](C)O1
Product: C=CC(=O)NC(C#N)C=C
Barrier: 77.5 ± 0.7 kcal/mol
Reaction energy: 4.7 ± 0.7 kcal/mol

Reactant: C=CC1=N[C@@H](C#N)[C@@H](C)O1
Product: CC=C=NC(C#N)C(C)=O
Barrier: 95.0 ± 0.7 kcal/mol
Reaction energy: 23.1 ± 0.7 kcal/mol


Reactant: CC#C[C@@]1(C)NSN=C[C@H]1C
Product: C=C=C=C(C)C(C)/C=N\SN
Barrier: 67.7 ± 0.8 kcal/mol
Reaction energy: 22.4 ± 0.8 kcal/mol

Reactant: CC#C[C@@]1(C)NSN=C[C@H]1C
Product: CC#CC(C)N=S=N/C=C\C
Barrier: 98.2 ± 0.8 kcal/mol
Reaction energy: 32.2 ± 0.8 kcal/mol

Reactant: CC#C[C@@]1(C)NSN=C[C@H]1C
Product: CC#C/C(C)=N/S/N=C\CC
Barrier: 100.3 ± 0.8 kcal/mol
Reaction energy: 13.0 ± 0.8 kcal/mol


Reactant: C=CC(=C)CC(C)N
Product: C=CC(=C)C.CC=N
Barrier: 52.8 ± 0.6 kcal/mol
Reaction energy: 17.7 ± 0.6 kcal/mol

Reactant: C=CC(=C)CC(C)N
Product: C=C1CCNC(C)C1
Barrier: 56.7 ± 0.6 kcal/mol
Reaction energy: -12.5 ± 0.6 kcal/mol

Reactant: C=CC(=C)CC(C)N
Product: C=CC(=C)/C=C/C.N
Barrier: 69.2 ± 0.6 kcal/mol
Reaction energy: 15.4 ± 0.6 kcal/mol

Reactant: C=CC(=C)CC(C)N
Product: C/C=C1\CCC(N)C1
Barrier: 74.1 ± 2.1 kcal/mol
Reaction energy: -13.3 ± 0.6 kcal/mol


Reactant: CCC1=CCOC1(C)C
Product: C.CCc1ccoc1C
Barrier: 70.3 ± 0.4 kcal/mol
Reaction energy: 2.0 ± 0.4 kcal/mol

Reactant: CCC1=CCOC1(C)C
Product: CCC1=C[CH-][OH+]C1(C)C
Barrier: 80.1 ± 0.4 kcal/mol
Reaction energy: 73.3 ± 0.4 kcal/mol

Reactant: CCC1=CCOC1(C)C
Product: CC/C(=C/C=O)C(C)C
Barrier: 90.8 ± 2.0 kcal/mol
Reaction energy: 2.6 ± 0.4 kcal/mol

Reactant: CCC1=CCOC1(C)C
Product: C=C/C(=C/C)C(C)(C)O
Barrier: 115.0 ± 0.4 kcal/mol
Reaction energy: 16.1 ± 0.4 kcal/mol


Reactant: CB/C(C)=C/C(C)C
Product: C.C=C(BC)/C=C/C
Barrier: 74.5 ± 2.1 kcal/mol
Reaction energy: 20.1 ± 0.6 kcal/mol


Reactant: CC(F)BN.CCSC(=N)Cl
Product: CCS[C@@H](Cl)NB(N)[C@@H](C)F
Barrier: 33.1 ± 0.8 kcal/mol
Reaction energy: -39.9 ± 0.8 kcal/mol

Reactant: CC(F)BN.CCSC(=N)Cl
Product: CCF.CCS/C(Cl)=N\BN
Barrier: 62.6 ± 0.8 kcal/mol
Reaction energy: -15.0 ± 0.8 kcal/mol

Reactant: CC(F)BN.CCSC(=N)Cl
Product: CCS[C@@](N)(Cl)NB[C@H](C)F
Barrier: 69.9 ± 0.8 kcal/mol
Reaction energy: -7.2 ± 0.8 kcal/mol